Calculated reactions and barriers (electronic energies, gas phase; reactants and products apart; closed-shell steps only; ±3 kJ/mol)

C=C(OCCl)[OH:3].C[SiH]([S-:1])[C:2]#[O+] → C=C(OCCl)[O:3][C:2](=O)[SiH](C)[SH:1] (addition): broken O3-H4; formed S1-H4, C2-O3; ΔE -91 kJ/mol, barrier 35 kJ/mol

CS[CH:1](N)C(=O)[NH:2]C[SiH3] → CS/[C:1](N)=C(/[O-])[NH2+:2]C[SiH3] ([1,3] hydrogen shift): broken C1-H3; formed N2-H3; ΔE 141 kJ/mol, barrier 318 kJ/mol

CS[CH:1](N)[C:2](=O)[NH:3]C[SiH3] → CS[CH2:1]N.O=[C:2]=[N:3]C[SiH3] (fragmentation): broken C1-C2, N3-H4; formed C1-H4; ΔE 89 kJ/mol, barrier 362 kJ/mol

C[C@H]([C@H](Cl)C(=[CH2:1])[CH3:2])[CH:3]=[S:4] → C[C@@H]1[C@H](Cl)C(=[CH2:2])[CH2:1][C@H:3]1[SH:4] (rearrangement): broken C2-H5; formed C1-C3, S4-H5; ΔE -65 kJ/mol, barrier 134 kJ/mol

C[C:2]([C@@H](Cl)[C@@H:3](C)C=[S:4])=[CH2:1] → C[C:2]1([CH3:1])C(Cl)[C:3](C)=C[S:4]1 (rearrangement): broken C3-H5; formed C1-H5, C2-S4; ΔE -97 kJ/mol, barrier 193 kJ/mol

CC(=[CH2:1])[C@@H:2](Cl)[C@H:3](C=S)[CH3:4] → CC([CH3:1])=[CH:2]Cl.S=C[CH:3]=[CH2:4] (fragmentation): broken C2-C3, C4-H5; formed C1-H5; ΔE 84 kJ/mol, barrier 222 kJ/mol

C=C(C)[C@@H:1]([Cl:2])[C@@H:3](C)C=S → C=C(C)/[CH:1]=[C:3](\C)C=S.[ClH:2] (loss of hydrogen chloride): broken C1-Cl2, C3-H4; formed Cl2-H4; ΔE 41 kJ/mol, barrier 231 kJ/mol

C=C(C)[C@@H](Cl)[C@@H:1](C)C=[S:2] → C=C(C)C(Cl)/[C:1](C)=C\[SH:2] ([1,3] hydrogen shift): broken C1-H3; formed S2-H3; ΔE -1 kJ/mol, barrier 263 kJ/mol

C=C(C)[C@@H:1]([Cl:2])[C@@H:3](C)[CH:4]=S → C=C(C)[C@@H:1]([C@H:3](C)[Cl:2])[CH:4]=S (rearrangement): broken C1-Cl2, C3-C4; formed C1-C4, Cl2-C3; ΔE 0 kJ/mol, barrier 302 kJ/mol